Loss of acetaldehyde, calculated (gas phase, no zero-point energy; closed-shell steps only; machine-learned potential, ±0.6 kcal/mol)

(barrier; kcal/mol)
C=COC(S)CC | CC=O.CCC=S | 35.7
C=COC(S)CC | C/C=C/S.CC=O | 46.6
CC(=O)N(CO)C(C)O | C/C(O)=N/CO.CC=O | 52.5
C[C@@H]1O[C@@H](N)N1/N=C/O | CC=O.N=CN/N=C/O | 57.1
C=COC(=C)C(C)C(C)=S | C#CC(C)C(C)=S.CC=O | 59.7
C=C(S[C@@H](C)OC)[C@H](N)CC | CC=O.CCC(=S)C(N)CC | 77.3
CC(O)C(C)(C)CCCl | CC(C)CCCl.CC=O | 90.1
COCN(C)[C@@H](C)[C@H](C)O | CC=O.CCN(C)COC | 91.7
CO[C@H]([C@H](C)O)[C@@H](S)N=O | CC=O.COCC(S)N=O | 92.0
CSC[C@@](C)(N)[C@@H](C)O | CC=O.CSCC(C)N | 94.3